Computed reactant, transition state and product (gas phase, no zero-point energy; machine-learned potential, ±0.6 kcal/mol)

[SiH3]COc1ccccc1 → C[SiH2]Oc1ccccc1

19
reactant, positions in Å
Si -2.799 -0.933 -2.039
C -1.169 -0.153 -1.515
O -0.944 -0.532 -0.161
C 0.184 -0.060 0.445
C 0.340 -0.417 1.785
C 1.453 0.010 2.487
C 2.427 0.792 1.865
C 2.264 1.140 0.533
C 1.145 0.721 -0.187
H -3.886 -0.432 -1.182
H -2.709 -2.399 -1.927
H -3.058 -0.557 -3.443
H -0.350 -0.499 -2.154
H -1.216 0.937 -1.603
H -0.421 -1.026 2.251
H 1.566 -0.269 3.525
H 3.295 1.122 2.414
H 3.012 1.743 0.038
H 1.039 1.004 -1.222

19
transition state, 61.0 kcal/mol above the reactant
Si -2.205 -0.556 -1.146
C -1.457 0.549 -2.348
O -1.204 0.648 -0.174
C -0.019 0.378 0.432
C 0.060 -0.600 1.424
C 1.274 -0.847 2.054
C 2.414 -0.136 1.699
C 2.332 0.835 0.705
C 1.122 1.097 0.076
H -3.492 -0.215 -0.521
H -1.501 -1.778 -0.717
H -2.822 -1.158 -2.505
H -0.508 0.328 -2.833
H -1.925 1.470 -2.686
H -0.832 -1.141 1.707
H 1.325 -1.599 2.829
H 3.356 -0.334 2.189
H 3.212 1.394 0.419
H 1.045 1.854 -0.693

19
product, -45.9 kcal/mol relative to the reactant
Si -2.036 -0.345 -1.012
C -1.784 0.199 -2.764
O -1.214 0.640 0.026
C -0.009 0.357 0.608
C 0.080 -0.612 1.602
C 1.304 -0.862 2.211
C 2.437 -0.148 1.834
C 2.337 0.820 0.841
C 1.118 1.077 0.225
H -3.460 -0.246 -0.646
H -1.568 -1.732 -0.815
H -2.357 -0.429 -3.447
H -0.734 0.139 -3.051
H -2.118 1.229 -2.896
H -0.810 -1.153 1.895
H 1.369 -1.613 2.986
H 3.385 -0.343 2.312
H 3.212 1.382 0.544
H 1.023 1.831 -0.543

Changing bonds at start, saddle and product (Å; atoms numbered as listed): Si1-H12 1.48, 1.61, 2.46; C2-O3 1.42, 2.19, 2.88; Si1-O3 2.67, 1.84, 1.65; C2-H12 2.73, 2.19, 1.09